Computed activation energies (electronic energies, gas phase; closed-shell steps only; from a machine-learned potential)

**CN/C=C(C)\C(C)=C(/O)CO**
- C/N=C/C(C)=C(/C)C(O)CO: barrier 172 ± 3 kJ/mol  ([1,5] hydrogen shift)
- C.CNC=C=C(C)C(=O)CO: barrier 328 ± 3 kJ/mol  (loss of methane)
- C.C/N=C/C(C)=C=C(O)CO: barrier 364 ± 3 kJ/mol  (loss of methane)


**O=C(Cl)C1=NCCC1**
- Cl.O=C=C1CCC=N1: barrier 256 ± 2 kJ/mol  (loss of hydrogen chloride)
- C=CC(N=C)C(=O)Cl: barrier 355 ± 2 kJ/mol
- C=N/C(=C\C)C(=O)Cl: barrier 356 ± 2 kJ/mol
- C=C(/N=C\C)C(=O)Cl: barrier 377 ± 2 kJ/mol
- O/C(Cl)=C1\CCC=N1: barrier 397 ± 2 kJ/mol  ([1,5] hydrogen shift)


**CC[C@@](N)(S)[C@]1(Cl)S[C@@H]1N**
- CC[C@@](N)(S)[C@@]([S-])(Cl)C=[NH2+]: barrier 103 ± 3 kJ/mol  (ring opening)
- CCC(=N)[C@]1(Cl)S[C@@H]1N.S: barrier 162 ± 3 kJ/mol  (loss of hydrogen sulfide)
- CCC(N)(S)/C(Cl)=C(\N)S: barrier 253 ± 9 kJ/mol